[2+2] cycloaddition, calculated barrier and reaction energy (gas phase, no zero-point energy; relative to separate molecules; closed-shell steps only)

(barrier, reaction energy; kcal/mol)
- C=COC.N#CCCF → COC1CN=C1CCF: 80.2 ± 2.1, 4.7 ± 0.6
- C=CCCF.C=P → FCCC1CCP1: 29.5 ± 2.1, -30.4 ± 0.5
- BO.O=C(O)CF → OC1(CF)O[BH2-][OH+]1: 17.9 ± 0.5, 14.6 ± 0.5
- C#[N+][O-].FCc1ccccc1 → [O-][N+]1=C[C@@H]2C=C(CF)C=C[C@@H]21: 40.7 ± 2.2, 10.9 ± 0.8
- C=CCCF.C=CO → O[C@@H]1CC[C@@H]1CCF: 73.6 ± 0.6, -19.6 ± 0.6
- C=CCF.C=P → FCC1CCP1: 45.3 ± 0.5, -31.9 ± 0.4
- C=CCF.C=P → FCC1CPC1: 30.8 ± 2.0, -32.8 ± 0.4
- CC/C=C(\F)Cl.O=c1occ(F)o1 → CC[C@@H]1O[C@@]2(OC=C(F)O2)[C@@]1(F)Cl: 58.5 ± 0.9, 7.1 ± 0.9
- C=C(C)CF.C=P → CC1(CF)CCP1: 47.7 ± 0.6, -30.6 ± 0.5
- C=CCCF.C=P(C)(C)C → CP1(C)(C)CCC1CCF: 29.6 ± 0.7, -8.9 ± 0.7